Isomers by computed energy, kJ/mol (gas phase, no zero-point energy; best shapes found)

| isomer | energy |
|---|---|
| O=C1ON(CCl)CP1 | 0 |
| C=[N+]([O-])CPC(=O)Cl | 62 ± 2 |
| C[N+](=O)C/P=C(\[O-])Cl | 120 ± 2 |

| isomer | energy |
|---|---|
| C=C1OCC(F)OC1=O | 0 |
| C=C(F)OC(=O)C(C)=O | 14 ± 3 |
| CC1OC=C(F)OC1=O | 23 ± 3 |
| CC(=C=O)OCC(=O)F | 81 ± 3 |
| C[C@@]12OC[C@@](F)(O1)C2=O | 116 ± 3 |

| isomer | energy |
|---|---|
| C=CC(C)(C)OC(=O)NC | 0 |
| C=CC(C)(C)OC(O)N=C | 147 ± 3 |
| CC(C)=CCN(C)OC=O | 198 ± 3 |
| C=CC(C)(C)OC1ON1C | 314 ± 3 |

| isomer | energy |
|---|---|
| [C-](=C\OC1=NOS1)/[O+]=C1C=N/1 | 0 |
| O=NC(=S)OC#COC1=CN1 | 23 ± 9 |
| C(#COC1=NOS1)OC1=CN1 | 43 ± 9 |

| isomer | energy |
|---|---|
| C=N/C(F)=C\C(=C)N | 0 |
| CC(=N)C1CN=C1F | 6 ± 2 |
| C=N/C(F)=C/C(=C)N | 6 ± 2 |
| C=C(N)C1CN=C1F | 18 ± 2 |
| C=C1N[C@@]2(F)NC[C@@H]12 | 72 ± 2 |

| isomer | energy |
|---|---|
| COC(=N)C1=NNC=CC1 | 0 |
| COC(=N)C1=NN=CC1C | 5 ± 3 |
| COC(=N)C1=NNCC=C1 | 16 ± 3 |
| COC(=N)C1=NN=CCC1 | 21 ± 3 |
| C=C1CNN=C1C(=N)OC | 23 ± 3 |
| COC(=N)[C@@]12C[C@@H]1CN=N2 | 65 ± 3 |
| C=C/C(=N\N=C)C(=N)OC | 104 ± 3 |
| COC(=N)[C@@]12C[C@@H]1C=[NH+][N-]2 | 123 ± 3 |